Calculated relative energies of isomers, kcal/mol (gas phase, no zero-point energy; best shapes found; ±0.6 kcal/mol)

isomer,energy
C=C1CCCC(=O)P1C,0.0
C=C1CCC=C(O)P1C,11.3
C/P=C(/C)CCC=C=O,27.3
C/P=C(\C)CCC=C=O,27.4
C=CC(=C)P(C)C(=C)O,30.9
C=C1CCC=C([O-])[PH+]1C,35.8

---

isomer,energy
NC[C@@]1(Br)[C@@H]2CCC[C@@H]21,0.0
CCC/C=C/C1(Br)CN1,20.7
CCCC=C=C(Br)CN,21.5

---

isomer,energy
CC1(C)COC(CCO)C1,0.0
CC(C)(/C=C\CCO)CO,15.8
CC1(C)COC1CCCO,20.8
CC(C)(CO)CC1CCO1,23.1

---

isomer,energy
C/C=C1\CCO[SiH2]CN1,0.0
C/C=C1\CCOC[SiH2]N1,12.9
C/C=C1\CCOC([SiH3])N1,35.6
C=C/C(=C\C)NC(O)[SiH3],44.3
C/C=C(\CCO)NC=[SiH2],59.3